Calculated relative energies of isomers, kcal/mol (electronic energies, gas phase; best shapes found; machine-learned potential, ±0.6 kcal/mol)

CCC1C(=O)CCC1(C)C  0.0
CCC1C(O)=CCC1(C)C  13.1
C=C(C)CC/C(O)=C/CC  29.3

C=C[C@H]1C(=N)C=N[C@@H]1C  0.0
C=C1[C@@H]2[C@@H](C)N=C[C@]12N  24.0
C#C[C@H]1C(N)=CN[C@@H]1C  24.7
C#C/C=C(\N)[CH-]/[NH+]=C\C  50.8